Easiest reactions found, calculated (gas phase, no zero-point energy; products apart; closed-shell steps only; machine-learned potential)

reactant: C=C1C(=O)C(=S)C1C
product: C=C1C(=O)[C@@H]2S[C@]12C
barrier: 45.3 ± 0.6 kcal/mol
reaction energy: -1.8 ± 0.6 kcal/mol

reactant: C=C1C(=O)C(=S)C1C
product: C=C1S/C(=C/C)C1=O
barrier: 59.7 ± 2.1 kcal/mol
reaction energy: -11.3 ± 0.6 kcal/mol

reactant: COC/C(N)=C(/C)O
product: C=C(N)C(C)=O.CO
barrier: 32.0 ± 0.6 kcal/mol
reaction energy: -1.5 ± 0.6 kcal/mol

reactant: COC/C(N)=C(/C)O
product: COCC(N)C(C)=O
barrier: 60.0 ± 0.6 kcal/mol
reaction energy: -10.0 ± 0.6 kcal/mol

reactant: COC/C(N)=C(/C)O
product: C=C=C(N)COC.O
barrier: 80.8 ± 0.6 kcal/mol
reaction energy: 29.1 ± 0.6 kcal/mol

reactant: COC/C(N)=C(/C)O
product: CO/C=C(\[NH3+])[C-](C)O
barrier: 81.6 ± 0.6 kcal/mol
reaction energy: 64.1 ± 0.6 kcal/mol

reactant: COC/C(N)=C(/C)O
product: CC(C)(O)C(=N)CO
barrier: 88.3 ± 0.6 kcal/mol
reaction energy: -17.1 ± 0.6 kcal/mol

reactant: C/N=N/[C@@]1(N)C[C@@H]1C
product: CC1CN(C)N=C1N
barrier: 39.9 ± 2.1 kcal/mol
reaction energy: -26.9 ± 0.6 kcal/mol

reactant: C/N=N/[C@@]1(N)C[C@@H]1C
product: C=CC/C(N)=N/NC
barrier: 46.0 ± 0.6 kcal/mol
reaction energy: -11.4 ± 0.6 kcal/mol

reactant: C/N=N/[C@@]1(N)C[C@@H]1C
product: C=N/N=C(\N)CCC
barrier: 70.0 ± 2.1 kcal/mol
reaction energy: -23.1 ± 0.6 kcal/mol

reactant: CCC1=COCCC1=O
product: C=C.CCC(=C=O)C=O
barrier: 61.5 ± 0.4 kcal/mol
reaction energy: 34.0 ± 0.4 kcal/mol

reactant: CCC1=COCCC1=O
product: CCC1=COCC=C1O
barrier: 67.9 ± 0.4 kcal/mol
reaction energy: 15.3 ± 0.4 kcal/mol

reactant: CCC1=COCCC1=O
product: C=CC(=O)C(C=O)CC
barrier: 81.1 ± 0.4 kcal/mol
reaction energy: 12.6 ± 0.4 kcal/mol

reactant: CCC1=COCCC1=O
product: C=CO/C=C(\C=O)CC
barrier: 83.9 ± 0.4 kcal/mol
reaction energy: 28.4 ± 0.4 kcal/mol

reactant: CCC1=COCCC1=O
product: C=COCC(=C=O)CC
barrier: 84.9 ± 0.4 kcal/mol
reaction energy: 32.6 ± 0.4 kcal/mol

reactant: CCC1=COCCC1=O
product: O=C1CCOCC12CC2
barrier: 85.8 ± 2.0 kcal/mol
reaction energy: 14.7 ± 0.4 kcal/mol

reactant: CCC(F)(Cl)CNC
product: C/C=C(/F)CNC.Cl
barrier: 54.1 ± 0.6 kcal/mol
reaction energy: 21.9 ± 0.6 kcal/mol

reactant: CCC(F)(Cl)CNC
product: CC/C(F)=C/NC.Cl
barrier: 54.3 ± 0.6 kcal/mol
reaction energy: 17.3 ± 0.6 kcal/mol

reactant: CCC(F)(Cl)CNC
product: CC/C(Cl)=C\NC.F
barrier: 64.8 ± 0.6 kcal/mol
reaction energy: 13.5 ± 0.6 kcal/mol

reactant: CCC(F)(Cl)CNC
product: CNC[C@@H](F)[C@H](C)Cl
barrier: 77.0 ± 0.6 kcal/mol
reaction energy: 3.9 ± 0.6 kcal/mol

reactant: CCC(F)(Cl)CNC
product: CNCC(C)(Cl)CF
barrier: 96.3 ± 0.6 kcal/mol
reaction energy: 2.3 ± 0.6 kcal/mol

reactant: CCC(F)(Cl)CNC
product: C=NC.CCC(F)Cl
barrier: 108.1 ± 0.6 kcal/mol
reaction energy: 22.3 ± 0.6 kcal/mol

reactant: CC1(COC(=O)F)CO1
product: CC(C=O)COC(=O)F
barrier: 61.8 ± 2.1 kcal/mol
reaction energy: -19.5 ± 0.6 kcal/mol

reactant: CC1(COC(=O)F)CO1
product: C=C(CO)COC(=O)F
barrier: 62.3 ± 0.6 kcal/mol
reaction energy: -7.1 ± 0.6 kcal/mol

reactant: CC1(COC(=O)F)CO1
product: C/C(=C\OC(=O)F)CO
barrier: 62.5 ± 0.6 kcal/mol
reaction energy: -9.2 ± 0.6 kcal/mol

reactant: CC1(COC(=O)F)CO1
product: C/C(=C/OC(=O)F)CO
barrier: 66.0 ± 0.6 kcal/mol
reaction energy: -8.2 ± 0.6 kcal/mol

reactant: CC1(COC(=O)F)CO1
product: CC1(CF)COC(=O)O1
barrier: 71.4 ± 0.6 kcal/mol
reaction energy: -25.4 ± 0.6 kcal/mol

reactant: CC1(COC(=O)F)CO1
product: C/C=C\OC(=O)F.C=O
barrier: 82.8 ± 0.7 kcal/mol
reaction energy: 11.2 ± 0.6 kcal/mol

reactant: CC1(COC(=O)F)CO1
product: O[C@@]1(F)C[C@@]2(CO2)CO1
barrier: 89.2 ± 0.6 kcal/mol
reaction energy: 5.0 ± 0.6 kcal/mol

reactant: CSC(N)CCO
product: CS/C=C\CO.N
barrier: 69.8 ± 0.5 kcal/mol
reaction energy: 16.1 ± 0.5 kcal/mol

reactant: CSC(N)CCO
product: C=CC(N)SC.O
barrier: 71.0 ± 0.5 kcal/mol
reaction energy: 12.0 ± 0.5 kcal/mol

reactant: CSC(N)CCO
product: CS/C=C/CO.N
barrier: 72.3 ± 0.5 kcal/mol
reaction energy: 14.5 ± 0.5 kcal/mol

reactant: CSC(N)CCO
product: C=O.CSC(C)N
barrier: 93.0 ± 0.5 kcal/mol
reaction energy: 17.8 ± 0.5 kcal/mol

reactant: CSC(N)CCO
product: CSC(=N)CCO.[H][H]
barrier: 100.4 ± 0.5 kcal/mol
reaction energy: 24.5 ± 0.5 kcal/mol

reactant: CSC(N)CCO
product: CCO.CSC=N
barrier: 102.7 ± 0.5 kcal/mol
reaction energy: 15.0 ± 0.5 kcal/mol

reactant: C#C[C@@](C)(O)[C@](C)(O)CC
product: C=C(O)CC.C=C=C(C)O
barrier: 57.3 ± 0.4 kcal/mol
reaction energy: 19.0 ± 0.4 kcal/mol

reactant: C#C[C@@](C)(O)[C@](C)(O)CC
product: C#CC(=C)C(C)(O)CC.O
barrier: 71.2 ± 0.4 kcal/mol
reaction energy: 11.6 ± 0.4 kcal/mol

reactant: C#C[C@@](C)(O)[C@](C)(O)CC
product: C#C.C=C(O)C(C)(O)CC
barrier: 77.1 ± 0.4 kcal/mol
reaction energy: 23.6 ± 0.4 kcal/mol

reactant: C#C[C@@](C)(O)[C@](C)(O)CC
product: C#C.CCC(C)(O)C(C)=O
barrier: 78.0 ± 0.4 kcal/mol
reaction energy: 9.1 ± 0.4 kcal/mol

reactant: C#C[C@@](C)(O)[C@](C)(O)CC
product: C.C#CC(C)(O)C(=O)CC
barrier: 84.7 ± 0.4 kcal/mol
reaction energy: 6.8 ± 0.4 kcal/mol

reactant: C#C[C@@](C)(O)[C@](C)(O)CC
product: C#CC(C)O.CCC(C)=O
barrier: 88.3 ± 0.4 kcal/mol
reaction energy: 11.7 ± 0.4 kcal/mol

reactant: C#C[C@@](C)(O)[C@](C)(O)CC
product: C.C#CC(=O)C(C)(O)CC
barrier: 88.5 ± 0.5 kcal/mol
reaction energy: 7.2 ± 0.4 kcal/mol

reactant: C#C[C@@](C)(O)[C@](C)(O)CC
product: C#CC(C)(O)C(C)=O.CC
barrier: 90.0 ± 0.4 kcal/mol
reaction energy: 9.3 ± 0.4 kcal/mol

reactant: CC1(C=O)CN=C1Br
product: C=N/C(Br)=C(/C)C=O
barrier: 27.5 ± 0.6 kcal/mol
reaction energy: -6.7 ± 0.6 kcal/mol

reactant: CC1(C=O)CN=C1Br
product: C[C@@]12C=N[C@]1(Br)[C@@H]2O
barrier: 69.7 ± 0.6 kcal/mol
reaction energy: 32.7 ± 0.6 kcal/mol

reactant: CC1(C=O)CN=C1Br
product: CC(Br)(C=O)C1=NC1
barrier: 74.4 ± 0.7 kcal/mol
reaction energy: 15.8 ± 0.6 kcal/mol

reactant: C[SiH2]N(Br)SNCN
product: Br.C/[SiH]=N\SNCN
barrier: 32.6 ± 2.2 kcal/mol
reaction energy: 14.1 ± 0.6 kcal/mol

reactant: C[SiH2]N(Br)SNCN
product: C=NSN(Br)[SiH2]C.N
barrier: 49.3 ± 0.6 kcal/mol
reaction energy: 16.3 ± 0.6 kcal/mol

reactant: C[SiH2]N(Br)SNCN
product: C=N.C[SiH2]N(Br)SN
barrier: 66.1 ± 0.6 kcal/mol
reaction energy: 20.3 ± 0.6 kcal/mol

reactant: O/C=C1/C=CC=[S+]1
product: O=Cc1ccc[sH+]1
barrier: 42.4 ± 0.5 kcal/mol
reaction energy: 31.6 ± 0.5 kcal/mol

reactant: O/C=C1/C=CC=[S+]1
product: O/C=C\C1=[S+]C=C1
barrier: 107.0 ± 0.5 kcal/mol
reaction energy: 42.6 ± 0.6 kcal/mol

reactant: O/C=C1/C=CC=[S+]1
product: C=C1C=C(C=[OH+])S1
barrier: 116.2 ± 2.1 kcal/mol
reaction energy: 44.6 ± 0.5 kcal/mol

reactant: CCC(=O)OC(=N)N
product: CCC(=O)O.N#CN
barrier: 27.9 ± 0.6 kcal/mol
reaction energy: 11.7 ± 0.6 kcal/mol

reactant: CCC(=O)OC(=N)N
product: CCC(=O)O.N=C=N
barrier: 29.2 ± 0.6 kcal/mol
reaction energy: 15.1 ± 0.6 kcal/mol

reactant: CCC(=O)OC(=N)N
product: CC=C=O.NC(N)=O
barrier: 35.8 ± 0.6 kcal/mol
reaction energy: 16.3 ± 0.6 kcal/mol